Loss of hydrogen chloride, calculated (gas phase, no zero-point energy; products apart; closed-shell steps only; machine-learned potential)

(barrier, reaction energy; eV)
C=CC(=C)C(C)(Cl)C(C)C → C=CC(=C)C(C)=C(C)C.Cl: 2.10 ± 0.03, 0.59 ± 0.03
CC(Cl)(CP)CCCON → C/C(=C\CCON)CP.Cl: 2.15 ± 0.03, 0.84 ± 0.03
C=CCCC(Cl)C=C → C=C/C=C/CC=C.Cl: 2.27 ± 0.02, 0.66 ± 0.02
CCC(Cl)Br → C/C=C/Br.Cl: 2.61 ± 0.02, 0.75 ± 0.02
SC(Br)CCCCl → C=CCC(S)Br.Cl: 2.67 ± 0.02, 0.84 ± 0.02
CS(=O)C(Br)CCCCl → C=CCC(Br)S(C)=O.Cl: 2.84 ± 0.03, 0.83 ± 0.03
CC1(N)CCC(Cl)=NC1 → CC12CCC(=NC1)N2.Cl: 2.91 ± 0.03, 2.82 ± 0.03
C[C@@H](NN)[C@@]1(Cl)C=CC(=O)O1 → C/C(NN)=C1\C=CC(=O)O1.Cl: 3.24 ± 0.03, 0.26 ± 0.03